Loss of ethanol, calculated barrier and reaction energy (electronic energies, gas phase; products apart; closed-shell steps only; ±0.5 kcal/mol)

(barrier, reaction energy; kcal/mol)
- CCOC(Cl)(CC)COC → CC/C(Cl)=C\OC.CCO: 76.5, 20.0
- CCOC(=O)/C=C/Br → CCO.O=C=C=CBr: 82.4, 54.5
- C=C(CCOC(C)C)OCC → C=C=CCOC(C)C.CCO: 85.4, 34.9
- CCOC(=O)/C=C/C1CC1 → CCO.O=C=C=CC1CC1: 82.2, 53.9